Lowest calculated barriers found (electronic energies, gas phase; reactants and products apart; closed-shell steps only)

CC(C)(C=O)[C@@H]1[C@@H]2C[Si@@]21N
→ C=CC([Si-]=[NH2+])C(C)(C)C=O: ΔE -22 ± 3 kJ/mol; barrier 3 ± 3 kJ/mol


CCCCSC(C)CO
→ C=C(C)SCCCC.O: ΔE 41 ± 3 kJ/mol; barrier 300 ± 3 kJ/mol
→ CCCC=S.CCCO: ΔE 97 ± 3 kJ/mol; barrier 326 ± 9 kJ/mol
→ C=O.CCCCSCC: ΔE 89 ± 3 kJ/mol; barrier 402 ± 3 kJ/mol
→ CCCCSCCCO: ΔE 14 ± 3 kJ/mol; barrier 422 ± 3 kJ/mol


CC(N)(C=S)CCO
→ C[C@@]1(N)CCO[C@H]1S: ΔE -30 ± 2 kJ/mol; barrier 122 ± 2 kJ/mol
→ C[C@@]1(CCO)N[C@@H]1S: ΔE 66 ± 2 kJ/mol; barrier 196 ± 2 kJ/mol
→ C[C@@]1(N)[C@H](S)[C@H]1CO: ΔE 48 ± 2 kJ/mol; barrier 272 ± 2 kJ/mol
→ C=C(C)N.C=O.C=S: ΔE 196 ± 2 kJ/mol; barrier 274 ± 2 kJ/mol
→ C=S.CC(=N)CCO: ΔE 90 ± 2 kJ/mol; barrier 281 ± 2 kJ/mol
→ N=C(CCO)CCS: ΔE -11 ± 2 kJ/mol; barrier 281 ± 2 kJ/mol
→ CC1(N)CCOSC1: ΔE -5 ± 2 kJ/mol; barrier 282 ± 2 kJ/mol
→ C=C(C=S)CCO.N: ΔE 67 ± 2 kJ/mol; barrier 296 ± 2 kJ/mol
→ C=CC(C)(N)C=S.O: ΔE 69 ± 2 kJ/mol; barrier 309 ± 2 kJ/mol


C=C(O)/C=C\O.OC/C=C(\F)Br
→ OC[C@@H]1CC(O)=C[C@@H](O)[C@@]1(F)Br: ΔE -183 ± 4 kJ/mol; barrier 139 ± 4 kJ/mol
→ C=C(O)[C@@H](C=O)[C@@](F)(Br)CCO: ΔE -112 ± 4 kJ/mol; barrier 151 ± 4 kJ/mol


C[C@@H]1O[C@@]1(O)CS
→ CC(O)C(=O)CS: ΔE -65 ± 2 kJ/mol; barrier 171 ± 2 kJ/mol


C=C(F)/N=C/CC
→ CCC1CC(F)=N1: ΔE 9 ± 2 kJ/mol; barrier 156 ± 2 kJ/mol
→ C#C/N=C/CC.F: ΔE 144 ± 2 kJ/mol; barrier 276 ± 2 kJ/mol
→ C=C(F)N/C=C/C: ΔE 20 ± 2 kJ/mol; barrier 297 ± 2 kJ/mol
→ C/C(F)=N/C1CC1: ΔE 8 ± 2 kJ/mol; barrier 359 ± 2 kJ/mol


CC(=N)SCCN
→ C=CN.CC(N)=S: ΔE 44 ± 2 kJ/mol; barrier 201 ± 2 kJ/mol
→ C=CSC(C)=N.N: ΔE 67 ± 2 kJ/mol; barrier 267 ± 2 kJ/mol
→ C.N#CSCCN: ΔE 48 ± 2 kJ/mol; barrier 429 ± 2 kJ/mol


C#CN(CC)C(C)CCl
→ C=C.C=C=NC(C)CCl: ΔE 25 ± 3 kJ/mol; barrier 201 ± 3 kJ/mol
→ C=C=NCC.C=CCCl: ΔE 33 ± 3 kJ/mol; barrier 205 ± 3 kJ/mol
→ C/C=C/Cl.C=C=NCC: ΔE 25 ± 3 kJ/mol; barrier 206 ± 3 kJ/mol
→ C/C=C\Cl.C=C=NCC: ΔE 23 ± 3 kJ/mol; barrier 211 ± 3 kJ/mol
→ C#CNCC.C/C=C/Cl: ΔE 87 ± 3 kJ/mol; barrier 315 ± 3 kJ/mol
→ C#CNC(C)CCl.C=C: ΔE 86 ± 3 kJ/mol; barrier 320 ± 3 kJ/mol
→ C=C1CCN1C(C)CCl: ΔE -73 ± 3 kJ/mol; barrier 363 ± 9 kJ/mol


C[C@@H]1CN[C@@](C)([SiH3])OC1
→ C/C([SiH3])=N/CC(C)CO: ΔE 20 ± 3 kJ/mol; barrier 226 ± 3 kJ/mol
→ C[C@@H]1C[NH2+][C@@](C)([SiH2-])OC1: ΔE 183 ± 3 kJ/mol; barrier 242 ± 3 kJ/mol
→ CC(=[SiH2])NCC(C)CO: ΔE 108 ± 3 kJ/mol; barrier 247 ± 3 kJ/mol
→ C=C([SiH3])OCC(C)CN: ΔE 52 ± 3 kJ/mol; barrier 303 ± 3 kJ/mol
→ C=C(C)CNC(C)(O)[SiH3]: ΔE 40 ± 3 kJ/mol; barrier 341 ± 3 kJ/mol


CC[NH+]([BH-](C)C)C(C)=O
→ CC=O.CCNB(C)C: ΔE -46 ± 3 kJ/mol; barrier 81 ± 3 kJ/mol


CC[C@](C)([C@H](C)N)[C@@H](C)O
→ CC=O.CC[C@H](C)[C@H](C)N: ΔE 44 ± 3 kJ/mol; barrier 364 ± 3 kJ/mol
→ CC=N.CC[C@@H](C)[C@@H](C)O: ΔE 62 ± 3 kJ/mol; barrier 414 ± 3 kJ/mol


NCC/N=N/N.NOC1CC=N1
→ NC/C=N/N(N)[C@@H]1C[C@H](ON)N1: ΔE -70 ± 4 kJ/mol; barrier 154 ± 4 kJ/mol
→ NCCN(NN)C1CC(ON)=N1: ΔE -35 ± 4 kJ/mol; barrier 198 ± 4 kJ/mol
→ C=C/N=C\NCC/N=N/N.NO: ΔE -53 ± 4 kJ/mol; barrier 258 ± 4 kJ/mol